[R]c1ccco1 with cyclopentadiene (addition): calculated barriers against R (gas phase, no zero-point energy; relative to separate molecules; lowest routes found)

R = silyl: C1=CCC=C1.[SiH3]c1ccco1 → [SiH3]c1cc(C2C=CCC2)co1

| R | barrier (kJ/mol) | reaction energy (kJ/mol) |
|---|---|---|
| mercapto | 195 ± 3 | -87 ± 3 |
| 4-chlorophenyl | 195 ± 5 | -88 ± 5 |
| silyl | 197 ± 3 | -86 ± 3 |
| H | 197 ± 2 | -86 ± 2 |
| methoxy | 199 ± 3 | -85 ± 2 |
| 2-hydroxyethyl | 205 ± 2 | -80 ± 2 |